Lowest calculated barriers found (electronic energies, gas phase; reactants and products apart; closed-shell steps only)

Reactant: N=C1C=NCC1
Product: N=C1[CH-][NH+]=CC1
Reaction energy: 117 ± 2 kJ/mol
Barrier: 289 ± 2 kJ/mol

Reactant: N=C1C=NCC1
Product: NC1=CCN=C1
Reaction energy: -2 ± 2 kJ/mol
Barrier: 318 ± 2 kJ/mol

Reactant: N=C1C=NCC1
Product: [C-]#[N+]CCC=N
Reaction energy: 86 ± 2 kJ/mol
Barrier: 346 ± 2 kJ/mol

Reactant: N=C1C=NCC1
Product: NC1=CN=CC1
Reaction energy: 9 ± 2 kJ/mol
Barrier: 368 ± 2 kJ/mol

Reactant: N=C1C=NCC1
Product: CC/N=C\C#N
Reaction energy: 25 ± 2 kJ/mol
Barrier: 404 ± 2 kJ/mol

Reactant: N=C1C=NCC1
Product: C/C=N\C=C=N
Reaction energy: 123 ± 2 kJ/mol
Barrier: 412 ± 2 kJ/mol

Reactant: N=C1C=NCC1
Product: C=NCCC#N
Reaction energy: 20 ± 2 kJ/mol
Barrier: 416 ± 2 kJ/mol


Reactant: C=C1N[C@H]2OC[C@@]12CC
Product: C=C1NC=C1CC.C=O
Reaction energy: 95 ± 3 kJ/mol
Barrier: 206 ± 3 kJ/mol

Reactant: C=C1N[C@H]2OC[C@@]12CC
Product: C=C1N=CC1(CC)CO
Reaction energy: -18 ± 3 kJ/mol
Barrier: 235 ± 3 kJ/mol

Reactant: C=C1N[C@H]2OC[C@@]12CC
Product: C=C=N.CCC1=COC1
Reaction energy: 132 ± 3 kJ/mol
Barrier: 262 ± 3 kJ/mol

Reactant: C=C1N[C@H]2OC[C@@]12CC
Product: CC[C@@]12CO[C@@H]1N=C2C
Reaction energy: -4 ± 3 kJ/mol
Barrier: 335 ± 3 kJ/mol


Reactant: CCCCNCC(C)N
Product: C=CCNCCCC.N
Reaction energy: 73 ± 3 kJ/mol
Barrier: 316 ± 3 kJ/mol

Reactant: CCCCNCC(C)N
Product: C=CC.CNCC(C)N
Reaction energy: 99 ± 3 kJ/mol
Barrier: 361 ± 3 kJ/mol

Reactant: CCCCNCC(C)N
Product: C.CCCCNCC=N
Reaction energy: 71 ± 3 kJ/mol
Barrier: 376 ± 9 kJ/mol

Reactant: CCCCNCC(C)N
Product: CC=N.CCCCNC
Reaction energy: 82 ± 3 kJ/mol
Barrier: 436 ± 3 kJ/mol


Reactant: C1=NP1.C=C(C)NCF
Product: C/C(CC1NP1)=N\CF
Reaction energy: -108 ± 3 kJ/mol
Barrier: 61 ± 3 kJ/mol

Reactant: C1=NP1.C=C(C)NCF
Product: CC(C)(NCF)N1C=P1
Reaction energy: -15 ± 3 kJ/mol
Barrier: 100 ± 3 kJ/mol

Reactant: C1=NP1.C=C(C)NCF
Product: CC(C)(NCF)C1N=P1
Reaction energy: -99 ± 3 kJ/mol
Barrier: 122 ± 3 kJ/mol

Reactant: C1=NP1.C=C(C)NCF
Product: C/C(CN1CP1)=N\CF
Reaction energy: -80 ± 3 kJ/mol
Barrier: 137 ± 3 kJ/mol

Reactant: C1=NP1.C=C(C)NCF
Product: C=C(CN1CP1)NCF
Reaction energy: -86 ± 3 kJ/mol
Barrier: 154 ± 3 kJ/mol